Computed reactions and barriers (electronic energies, gas phase; products in contact; machine-learned potential)

O=C(CC(=O)[B:2](O)O)[O-:1] → O=C1CC(=O)[B-:2](O)(O)[O:1]1 (ring closure (ring of 5)): formed O1–B2; ΔE -2.8 ± 0.6 kcal/mol, barrier 9.0 ± 0.6 kcal/mol

O=C(B(O)O)[CH2:1][C:2](=O)[O-] → O=[C:2]=O.[O-]C(B(O)O)=[CH2:1] (dissociation): broken C1–C2; ΔE 21.9 ± 0.6 kcal/mol, barrier 23.1 ± 0.6 kcal/mol

O=C([CH2:2][C:1](=O)B(O)O)[O-:3] → O=[C:1](B(O)O)[O:3]C([O-])=[CH2:2] ([1,3] shift of a group): broken C1–C2; formed C1–O3; ΔE 18.9 ± 0.6 kcal/mol, barrier 39.8 ± 0.7 kcal/mol

O=C(B(O)O)[CH2:1]C(=O)[O-:2] → O=C(B(O)O)/[CH:1]=C(\[O-])[OH:2] ([1,3] hydrogen shift): broken C1–H3; formed O2–H3; ΔE 1.9 ± 0.6 kcal/mol, barrier 44.8 ± 0.7 kcal/mol


C[C:3](=O)[NH:2]C(=O)CC(=O)[O-:1] → C[C:3](=O)[O:1]C(=O)CC([O-])=[NH:2] ([1,5] shift of a group): broken N2–C3; formed O1–C3; ΔE 34.3 ± 0.7 kcal/mol, barrier 41.4 ± 0.7 kcal/mol

CC(=O)NC(=O)[CH2:1]C(=O)[O-:2] → CC(=O)NC(=O)/[CH:1]=C(/[O-])[OH:2] ([1,3] hydrogen shift): broken C1–H3; formed O2–H3; ΔE 8.8 ± 0.7 kcal/mol, barrier 49.8 ± 0.7 kcal/mol


O=C(C[C:1](=O)[Cl:3])[O-:2] → O=C1C[C:1](=O)[O:2]1.[Cl-:3] (loss of chloride): broken C1–Cl3; formed C1–O2; ΔE -0.1 ± 0.5 kcal/mol, barrier 9.1 ± 0.5 kcal/mol

O=[C:1]([CH2:2][C:3](=O)[O-])[Cl:4] → O=[C:1]=[CH2:2].O=[C:3]=O.[Cl-:4] (fragmentation): broken C1–Cl4, C2–C3; ΔE 0.6 ± 0.5 kcal/mol, barrier 9.5 ± 0.5 kcal/mol

O=C(Cl)[CH2:1]C(=O)[O-:2] → O=C(Cl)/[CH:1]=C(/[O-])[OH:2] ([1,3] hydrogen shift): broken C1–H3; formed O2–H3; ΔE -10.0 ± 0.5 kcal/mol, barrier 35.3 ± 0.5 kcal/mol


C[CH2:2]C(=O)CC(=O)[O-:1] → C/[CH:2]=C(\[O-])CC(=O)[OH:1] ([1,5] hydrogen shift): broken C2–H3; formed O1–H3; ΔE 15.9 ± 0.3 kcal/mol, barrier 18.8 ± 0.3 kcal/mol